Computed reactions, easiest found (electronic energies, gas phase; reactants and products apart)

# C[SiH2]COC#CCCl
1. C=[SiH]C.O=C=CCCl; ΔE -2 ± 1 kcal/mol, barrier 39 ± 1 kcal/mol
2. C[Si@H]1CO[C][C@@H]1CCl; ΔE -6 ± 1 kcal/mol, barrier 40 ± 1 kcal/mol
3. C=[O+]/[C-]=C(/CCl)[SiH2]C; ΔE 34 ± 1 kcal/mol, barrier 49 ± 1 kcal/mol  ([1,4] shift of a group)
4. C[SiH](C)OC#CCCl; ΔE -51 ± 1 kcal/mol, barrier 57 ± 1 kcal/mol
5. CC[SiH2]OC#CCCl; ΔE -35 ± 1 kcal/mol, barrier 61 ± 1 kcal/mol
6. ClCC1[C]OC[SiH2]C1; ΔE 6 ± 1 kcal/mol, barrier 64 ± 2 kcal/mol

# C/C=C(/F)S.O/C(S)=C(/F)Cl
1. C[C@H]([C@H](F)S)[C@](F)(Cl)C(=O)S; ΔE -43 ± 1 kcal/mol, barrier 25 ± 1 kcal/mol  (addition)
2. C=C[C@](F)(S)[C@@](O)(S)[C@H](F)Cl; ΔE -24 ± 1 kcal/mol, barrier 39 ± 1 kcal/mol  (addition)

# BC1=C(N(C)C)C1=O
1. CN1[C]C(C#[O+])=[BH-]C1.[H][H]; ΔE 8 ± 1 kcal/mol, barrier 55 ± 1 kcal/mol  (loss of hydrogen)

# CN1C(=S)OCCC1(C)F
1. C=C1CCOC(=S)N1C.F; ΔE 17 ± 1 kcal/mol, barrier 46 ± 1 kcal/mol  (loss of hydrogen fluoride)
2. CC1=CCOC(=S)N1C.F; ΔE 20 ± 1 kcal/mol, barrier 50 ± 1 kcal/mol  (loss of hydrogen fluoride)
3. C=C(F)CCO/C(S)=N/C; ΔE 29 ± 1 kcal/mol, barrier 69 ± 1 kcal/mol
4. C/N=C(\S)OC/C=C(\C)F; ΔE 29 ± 1 kcal/mol, barrier 77 ± 1 kcal/mol
5. C/N=C(\S)OC/C=C(/C)F; ΔE 28 ± 1 kcal/mol, barrier 81 ± 1 kcal/mol
6. C=C(F)CCOC(=S)NC; ΔE 16 ± 1 kcal/mol, barrier 82 ± 1 kcal/mol
7. CN(C=S)C(C)(F)CC=O; ΔE 14 ± 1 kcal/mol, barrier 86 ± 1 kcal/mol
8. CNC(=S)OC/C=C(\C)F; ΔE 15 ± 1 kcal/mol, barrier 88 ± 1 kcal/mol